Computed reactions and barriers (electronic energies, gas phase; products apart; closed-shell steps only; from a machine-learned potential)

C=CO[CH2:1][C:2](Cl)(C(C)CC)[Cl:3]>>C=CO/[CH:1]=[C:2](/Cl)C(C)CC.[ClH:3]
broken C1–H4, C2–Cl3; formed Cl3–H4
reaction energy 13.3 ± 0.8 kcal/mol, activation energy 52.2 ± 0.8 kcal/mol

C=[CH:1][O:2][CH2:3]C(Cl)(Cl)C(C)CC>>C=[CH2:1].CCC(C)C(Cl)(Cl)[CH:3]=[O:2]
broken C1–O2, C3–H4; formed C1–H4
reaction energy 10.0 ± 0.8 kcal/mol, activation energy 105.3 ± 2.1 kcal/mol

C=COC[C:1](Cl)(Cl)[CH:2](C)[CH2:3]C>>C/[CH:2]=[CH:3]/C.C=COC[CH:1](Cl)Cl
broken C1–C2, C3–H4; formed C1–H4
reaction energy 25.8 ± 0.8 kcal/mol, activation energy 105.6 ± 0.8 kcal/mol

C=COC[C:1](Cl)(Cl)[CH:2](CC)[CH3:3]>>C=COC[CH:1](Cl)Cl.CC[CH:2]=[CH2:3]
broken C1–C2, C3–H4; formed C1–H4
reaction energy 28.3 ± 0.8 kcal/mol, activation energy 105.9 ± 0.8 kcal/mol

* * *

C[C@H]([Si@](O)(F)[CH:2]=[O:3])[OH:1]>>C[C@@H]1[Si@](O)(F)[C@H:2]([OH:3])[O:1]1
broken O1–H4; formed O1–C2, O3–H4
reaction energy 8.1 ± 0.6 kcal/mol, activation energy 45.3 ± 0.6 kcal/mol

C[C@@H](O)[Si@:1](O)(F)[CH:2]=O>>C[C@@H](O)[Si@H:1](O)F.[O+]#[C-:2]
broken Si1–C2, C2–H3; formed Si1–H3
reaction energy -1.3 ± 0.6 kcal/mol, activation energy 45.8 ± 0.6 kcal/mol

C[C@H]([Si@](O)(F)[CH:2]=[O:3])[OH:1]>>C[C@@H]1[Si@](O)(F)[C@@H:2]([OH:3])[O:1]1
broken O1–H4; formed O1–C2, O3–H4
reaction energy 6.4 ± 0.6 kcal/mol, activation energy 47.6 ± 0.6 kcal/mol

C[C@@H](O)[Si@@](F)([OH:1])[CH:2]=[O:3]>>C[C@@H](O)[Si@@]1(F)[O:1][C@H:2]1[OH:3]
broken O1–H4; formed O1–C2, O3–H4
reaction energy 33.5 ± 0.6 kcal/mol, activation energy 50.7 ± 0.6 kcal/mol

C[C@@H]([OH:1])[Si@:2](O)(F)[CH:3]=O>>C[C@H]1[O:1][Si@@:2]1(O)F.O=[CH2:3]
broken O1–H4, Si2–C3; formed O1–Si2, C3–H4
reaction energy 13.7 ± 0.6 kcal/mol, activation energy 64.5 ± 0.6 kcal/mol

C[C@@H:1]([OH:2])[Si@:3](F)(C=O)[OH:4]>>C[CH2:1][OH+:2][Si:3](F)(C=O)[O-:4]
broken C1–Si3, O4–H5; formed C1–H5, O2–Si3
reaction energy 7.1 ± 0.6 kcal/mol, activation energy 75.3 ± 0.6 kcal/mol

* * *

Cn1[c-][n+](C)[cH:1]c1[NH2:2]>>CN1[C]N(C)[CH2:1]C1=[NH:2]
broken N2–H3; formed C1–H3
reaction energy 1.2 ± 0.6 kcal/mol, activation energy 74.2 ± 0.6 kcal/mol

C[n:2]1c(N)[cH:3][n+:4]([CH3:5])[c-:1]1>>C/[N:2]=C(\N)[CH:3]([N+:4]#[C-:1])[CH3:5]
broken C1–N2, N4–C5; formed C3–C5
reaction energy -4.9 ± 0.6 kcal/mol, activation energy 81.0 ± 0.6 kcal/mol

C[n+]1[c-][n:1](C)c([NH2:2])c1>>CN1[C][NH+:1](C)C(=[NH:2])[CH-]1
broken N2–H3; formed N1–H3
reaction energy 49.2 ± 0.6 kcal/mol, activation energy 82.2 ± 0.6 kcal/mol

* * *

CCC[N:1](/C=[CH:2]/Cl)[CH2:3][CH3:4]>>CCC/[N:1]=C/[CH2:2]Cl.[CH2:3]=[CH2:4]
broken N1–C3, C4–H5; formed C2–H5
reaction energy 16.4 ± 0.6 kcal/mol, activation energy 55.4 ± 0.7 kcal/mol

CC[N:3](/C=[CH:4]/Cl)[CH2:2][CH2:1]C>>CC/[N:3]=C\[CH2:4]Cl.C[CH:1]=[CH2:2]
broken C1–H5, C2–N3; formed C4–H5
reaction energy 18.6 ± 0.6 kcal/mol, activation energy 60.2 ± 0.7 kcal/mol

CCC[N:1](/C=[CH:2]/Cl)[CH2:3][CH3:4]>>CCC/[N:1]=C\[CH2:2]Cl.[CH2:3]=[CH2:4]
broken N1–C3, C4–H5; formed C2–H5
reaction energy 21.2 ± 0.6 kcal/mol, activation energy 60.3 ± 0.7 kcal/mol

CCCN(CC)/[CH:1]=[CH:2]/[Cl:3]>>CCCN(CC)[C:1]#[CH:2].[ClH:3]
broken C1–H4, C2–Cl3; formed Cl3–H4
reaction energy 33.0 ± 0.6 kcal/mol, activation energy 75.8 ± 0.7 kcal/mol

* * *

COC(=O)/[CH:1]=C/[CH:2]([O-])[O:3]C>>COC(=O)[CH:1](/C=[CH:2]\[O-])[O:3]C
broken C2–O3; formed C1–O3
reaction energy -4.8 ± 0.4 kcal/mol, activation energy 27.4 ± 0.4 kcal/mol

* * *

CO/[C:1](C)=[C:2](\C(C)(C)O)[SH:3]>>CO[C@@:1]1(C)[C@@H:2](C(C)(C)O)[S:3]1
broken S3–H4; formed C1–S3, C2–H4
reaction energy -7.0 ± 0.7 kcal/mol, activation energy 41.6 ± 0.7 kcal/mol

C/C([O:2][CH3:1])=[C:3](\S)C(C)(C)O>>CC(=[O:2])[C:3](S)(C(C)(C)O)[CH3:1]
broken C1–O2; formed C1–C3
reaction energy -24.4 ± 0.7 kcal/mol, activation energy 66.2 ± 0.8 kcal/mol

C[O:1]/[C:2](C)=[C:3](/S)[C:4](C)(C)[OH:5]>>C[C:2]#[C:3]S.C[C:4](C)=[O:5].C[OH:1]
broken O1–C2, C3–C4, O5–H6; formed O1–H6
reaction energy 40.2 ± 0.7 kcal/mol, activation energy 68.5 ± 0.7 kcal/mol

CO/C(C)=C(/S)[C:1](C)([CH3:2])[OH:3]>>CO/C(C)=C(/S)[C:1](C)=[CH2:2].[OH2:3]
broken C1–O3, C2–H4; formed O3–H4
reaction energy 14.5 ± 0.7 kcal/mol, activation energy 71.1 ± 0.7 kcal/mol

CO/C(C)=C(/S)[C:1](C)([CH3:2])[OH:3]>>CO/C(C)=C(/S)[C:1](C)=[O:3].[CH4:2]
broken C1–C2, O3–H4; formed C2–H4
reaction energy 5.2 ± 0.7 kcal/mol, activation energy 84.7 ± 0.7 kcal/mol

CO/C(C)=[C:1](/S)[C:2](C)(C)[OH:3]>>CO/C(C)=[CH:1]/S.C[C:2](C)=[O:3]
broken C1–C2, O3–H4; formed C1–H4
reaction energy 8.0 ± 0.7 kcal/mol, activation energy 87.1 ± 0.7 kcal/mol

* * *

C/C=[C:3](\[O:2]C#[CH:1])[NH2:4]>>C(=[CH2:1])=[O:2].CC=[C:3]=[NH:4]
broken O2–C3, N4–H5; formed C1–H5
reaction energy -11.9 ± 0.5 kcal/mol, activation energy 29.0 ± 0.5 kcal/mol

C#[C:1][O:2]/C(N)=C\[CH3:3]>>C#[CH:1].NC(C=[CH2:3])=[O:2]
broken C1–O2, C3–H4; formed C1–H4
reaction energy -17.2 ± 0.5 kcal/mol, activation energy 51.6 ± 0.5 kcal/mol

* * *

FC[C:2](C1=CC1)([OH:1])[SH:3]>>FC[C:2](C1=CC1)=[S:3].[OH2:1]
broken O1–C2, S3–H4; formed O1–H4
reaction energy 8.6 ± 0.6 kcal/mol, activation energy 38.5 ± 0.6 kcal/mol

FC[C:2](C1=CC1)([OH:1])[SH:3]>>FC[C:2](C1=CC1)=[O:1].[SH2:3]
broken O1–H4, C2–S3; formed S3–H4
reaction energy 9.7 ± 0.6 kcal/mol, activation energy 46.3 ± 0.6 kcal/mol

OC(CF)([SH:1])[C:2]1=[CH:3]C1>>OC1(CF)[S:1][C:2]12C[CH2:3]2
broken S1–H4; formed S1–C2, C3–H4
reaction energy -24.2 ± 0.6 kcal/mol, activation energy 50.6 ± 0.6 kcal/mol

O[C:1](C1=CC1)([SH:2])[CH2:3][F:4]>>O[C:1](C1=CC1)([CH2:3][SH:2])[F:4]
broken C1–S2, C3–F4; formed C1–F4, S2–C3
reaction energy -8.9 ± 0.6 kcal/mol, activation energy 56.0 ± 0.6 kcal/mol

F[CH2:3][C:2](S)(C1=CC1)[OH:1]>>F/[CH:3]=[C:2](/S)C1=CC1.[OH2:1]
broken O1–C2, C3–H4; formed O1–H4
reaction energy 12.5 ± 0.6 kcal/mol, activation energy 80.3 ± 0.6 kcal/mol

* * *

CC/[CH:4]=N\C(C(=[CH2:1])[OH:2])=[O:3]>>CC[CH:4]1N=C([OH:3])C(=[O:2])[CH2:1]1
broken O2–H5; formed C1–C4, O3–H5
reaction energy -17.1 ± 0.6 kcal/mol, activation energy 33.4 ± 0.6 kcal/mol

* * *

F/[C:1](Br)=C/[CH:2]1[CH2:3][SiH2:4]1>>F[CH:1](Br)/C=[CH:2]\[CH:3]=[SiH2:4]
broken C2–Si4, C3–H5; formed C1–H5
reaction energy 3.2 ± 0.5 kcal/mol, activation energy 52.6 ± 2.1 kcal/mol

* * *

CC(=[O:1])[NH:2][CH:3](C)[NH:4]N>>C/[CH:3]=[N:4]/N.CC([OH:1])=[NH:2]
broken N2–C3, N4–H5; formed O1–H5
reaction energy 22.1 ± 0.6 kcal/mol, activation energy 37.8 ± 0.6 kcal/mol

CC(N[C:1](C)=[O:2])N[NH2:3]>>C[C@@H]1N[C@@:1](C)([OH:2])[NH:3]N1
broken N3–H4; formed C1–N3, O2–H4
reaction energy 8.8 ± 0.6 kcal/mol, activation energy 47.0 ± 0.6 kcal/mol

CC(=O)[NH:1]C(C)[NH:2]N>>C/C([O-])=[N:1]/C(C)[NH2+:2]N
broken N1–H3; formed N2–H3
reaction energy 31.6 ± 0.6 kcal/mol, activation energy 48.9 ± 0.6 kcal/mol

CC(=O)N[CH:1](C)N[NH2:2]>>CC(=O)N[C-:1](C)N[NH3+:2]
broken C1–H3; formed N2–H3
reaction energy 58.5 ± 0.6 kcal/mol, activation energy 63.8 ± 0.6 kcal/mol

CC(NN)[NH:3][C:2](=O)[CH3:1]>>CC(NN)[NH2:3].O=[C:2]=[CH2:1]
broken C1–H4, C2–N3; formed N3–H4
reaction energy 41.9 ± 0.6 kcal/mol, activation energy 76.4 ± 0.6 kcal/mol

CC(=O)N[CH:1](C)[NH:2][NH2:3]>>CC(=O)N[C:1](C)=[NH:2].[NH3:3]
broken C1–H4, N2–N3; formed N3–H4
reaction energy -17.3 ± 0.6 kcal/mol, activation energy 78.4 ± 0.6 kcal/mol

* * *

CCC(C)(CC)[CH:1]([CH3:2])[SH:3]>>CCC(C)(CC)[CH:1]=[CH2:2].[SH2:3]
broken C1–S3, C2–H4; formed S3–H4
reaction energy 20.7 ± 0.6 kcal/mol, activation energy 65.1 ± 0.7 kcal/mol

CC[C:1](C)(CC)[CH:2](C)[SH:3]>>CC[CH:1](C)CC.C[CH:2]=[S:3]
broken C1–C2, S3–H4; formed C1–H4
reaction energy 21.0 ± 0.6 kcal/mol, activation energy 75.1 ± 0.7 kcal/mol

CC[C:1](CC)(C(C)[SH:3])[CH3:2]>>CC[C:1]1(CC)C(C)[S:3]1.[CH4:2]
broken C1–C2, S3–H4; formed C1–S3, C2–H4
reaction energy 11.1 ± 0.6 kcal/mol, activation energy 84.9 ± 0.6 kcal/mol

CCC(C)(CC)[CH:1]([CH3:2])[SH:3]>>CCC(C)(CC)[CH:1]=[S:3].[CH4:2]
broken C1–C2, S3–H4; formed C2–H4
reaction energy 17.3 ± 0.6 kcal/mol, activation energy 87.4 ± 2.1 kcal/mol